Computed reactions, easiest found (gas phase, no zero-point energy; relative to separate molecules; ±3 kJ/mol)

product, reaction energy, barrier (kJ/mol)

**C/C(=C/S)CS.CNCSO**
CNCSOC(C)(CS)CS	-51	187